Computed reactions, easiest found (electronic energies, gas phase; relative to separate molecules; closed-shell steps only; machine-learned potential, ±0.8 kcal/mol)

Reactant: NC(=O)C(O)=S.NN1C/C1=C/P
Product: N=C(O[C@@H](P)[C@H]1CN1N)C(O)=S
Reaction energy: -6.5 kcal/mol
Barrier: 53.6 kcal/mol